Easiest reactions found, calculated (electronic energies, gas phase; products apart)

product, reaction energy, barrier (kJ/mol)

From CC12CCC=C=C1C2
C=CC#CCC(=C)C	-120 ± 1	85 ± 2
C=C1CC#CCCC1	-102 ± 1	113 ± 2
CC1C=C=C=CCC1	-52 ± 1	336 ± 2

From CC1(/C=C(/N)O)CCSC1
CC1(C=C=O)CCSC1.N	53 ± 3	157 ± 3
CCSC/C(C)=C\C(N)=O	-37 ± 3	220 ± 3
CC1(C=C=N)CCSC1.O	86 ± 3	273 ± 3